Calculated reactions, lowest barriers found (gas phase, electronic energies; products apart; closed-shell steps only; from a machine-learned potential, ±0.03 eV)

CC(N)(C#N)c1ccccc1

| product | reaction energy (eV) | barrier (eV) |
|---|---|---|
| CC(=N)C#N.c1ccccc1 | +0.89 | 4.64 |